Loss of hydrogen chloride, calculated barrier and reaction energy (gas phase, no zero-point energy; products apart; closed-shell steps only; ±3 kJ/mol)

barrier, reaction energy in kJ/mol
C=CC(CCl)C(C)C>>C=CC(=C)C(C)C.Cl  245  +60
C/N=C1\ON=CCC1Cl>>C/N=c1/cccno1.Cl  235  +34
CC(N)=C=C=C(S)Cl>>CC(N)=C=C=C=S.Cl  195  +51
CC(C)(Br)C(S)Cl>>CC(C)(Br)C=S.Cl  173  +61
CC[C@H](C(C)C)[C@H](Cl)OC>>CC/C(=C/OC)C(C)C.Cl  168  +80
CC#CCC(C)(Cl)C(N)=S>>CC#CCC1(C)SC1=N.Cl  134  +148
C=NCCC(F)(Cl)CO>>C=NCC/C(F)=C\O.Cl  248  +84
COC[C@]1(N)C[C@@]1(F)Cl>>C=C(F)C(=N)COC.Cl  112  +4
CN[C@](C)(N)C(=O)[C@@H](C)Cl>>C=CC(=O)C(C)(N)NC.Cl  266  +87
C/N=C(\C)CCCCl>>C=CC/C(C)=N/C.Cl  263  +86
CC(=O)C(=O)C(C)(P)Cl>>CC(=O)C(=O)C(C)=P.Cl  216  +62
CC(=O)C(=O)C(C)(P)Cl>>C=C(P)C(=O)C(C)=O.Cl  263  +67